Isomers by computed energy, kcal/mol (electronic energies, gas phase; best shapes found; from a machine-learned potential, ±0.5 kcal/mol)

isomer,energy
COC(C)C[SiH2]N,0.0
CC(C[SiH3])OCN,23.1
CC([SiH3])COCN,27.1

---

isomer,energy
C[C@H](O)C(=O)[C@H](C)SN,0.0
C/C=C(\OSN)C(C)O,21.4
CC[C@]1(OSN)O[C@H]1C,25.6
CC[C@]1(OSN)O[C@@H]1C,25.6

---

isomer,energy
CN(C)[C@]1(S)CCN[C@@H]1O,0.0
CN(C)C(S)(C=O)CCN,9.9
C[NH+](C)C([S-])(C=O)CCN,17.3

---

isomer,energy
CC(=O)C1CN1,0.0
O=CCC1CN1,9.4
N=CCC1CO1,15.3
C/N=C/C1CO1,19.5
OC/C=C1\CN1,29.8
C1N[C@H]1[C@H]1CO1,30.7
OC[C@H]1[C@@H]2N[C@H]12,45.4
C=[NH+][CH-]C1CO1,51.3
C1O[C-]1C1C[NH2+]1,99.2

---

isomer,energy
CC(N=N)ON(C)C(=S)CF,0.0
CC1NNS/C(=C/F)N(C)O1,13.6
C/C=N/NC([S-])(CF)[N+](C)=O,18.9

---

isomer,energy
C=CC(=S)CCNC,0.0
C=CC1(S)CCN1C,10.7
C=C=C(S)CCNC,18.3